[1,3] hydrogen shift, calculated barrier and reaction energy (gas phase, no zero-point energy; closed-shell steps only; from a machine-learned potential, ±2 kJ/mol)

barrier, reaction energy in kJ/mol
FC1=CNCNC1=S>>FC1=CNCN=C1S  157  +39
CCB/N=C/N>>CCBNC=N  170  -42
O=C1CCCCN1>>OC1=NCCCC1  180  +41
CC1(O)C=C(S)SCC1>>CC1(O)C=C([S-])[SH+]CC1  187  +150
C/[O+]=C(/O)CCl>>C[OH+]C(=O)CCl  199  +64
C=CBC(OC)=C(N)N>>C=C/[BH-]=C(/OC)C(=N)[NH3+]  223  +153
C=CBC(OC)=C(N)N>>C=C/[BH-]=C(\OC)C(=N)[NH3+]  228  +133
N=CC(Cl)=C=CON>>N=CC(Cl)=C=[C-]O[NH3+]  242  +240
CC(=S)C(C)CO>>C=C(S)C(C)CO  249  +16
C=C=C(/C=C/O)C(C)(O)F>>C=C=C(CC=O)C(C)(O)F  256  -20
ClCC1=NCCN1>>ClC=C1NCCN1  281  +45
COC1=C(C)C(N)=CC1>>COC1=C(C)C(=N)CC1  283  -31
C=C(N)C(CN)CNC>>CNCC(CN)C(C)=N  291  -4
CC(=O)CO[C@]1(C)C[C@@H]1C>>C=C(O)CO[C@]1(C)C[C@@H]1C  293  +43
C[C@@H](F)[C@H](C)N=N>>C/C(=N\N)C(C)F  294  -29